Easiest reactions found, calculated (gas phase, electronic energies; relative to separate molecules; ±0.7 kcal/mol)

BO.O=[N+]([O-])/C=C/C1CC1

| product | barrier (kcal/mol) | reaction energy (kcal/mol) |
|---|---|---|
| [O-]/[N+](=C/CC1CC1)OBO | 17.9 | -46.9 |